Computed reactions, easiest found (gas phase, no zero-point energy; relative to separate molecules)

reaction, barrier, reaction energy (kcal/mol)
C1CS1.c1cc[nH]c1>>[S-]CCC1C=CC=[NH+]1  36.6 ± 0.6  34.1 ± 2.1
C1CS1.c1cc[nH]c1>>C1=C[C@@H]([C@H]2CS2)NC1  65.2 ± 0.6  2.5 ± 0.6